Lowest calculated barriers found (electronic energies, gas phase; products apart; closed-shell steps only)

reaction, reaction energy, barrier (kcal/mol)
C/C(=C(\O)SN)[C@H](C)[C@H](C)S>>C/C=C(/C)C(O)SN.CC=S  27.1 ± 0.8  46.4 ± 0.8
C/C(=C(\O)SN)[C@H](C)[C@H](C)S>>C[C@@H]([C@@H](C)C(=O)SN)[C@H](C)S  -14.6 ± 0.8  59.0 ± 0.8
C/C(=C(\O)SN)[C@H](C)[C@H](C)S>>C=CC(C)/C(C)=C(/O)SN.S  23.6 ± 0.8  69.5 ± 0.8
C/C(=C(\O)SN)[C@H](C)[C@H](C)S>>C.C/C(=C(\O)SN)C(C)C=S  17.8 ± 0.8  92.3 ± 2.2
CS/C(S)=C/S>>C[SH+]/C([S-])=C/S  28.4 ± 0.4  35.6 ± 0.4
CS/C(S)=C/S>>CSC(=S)C=S.[H][H]  25.8 ± 0.4  48.8 ± 0.4
CS/C(S)=C/S>>CC(S)C(=S)S  -7.3 ± 0.4  71.7 ± 2.0
CCC1=C(Cl)SCC1>>CCC1(Cl)[C]SCC1  39.4 ± 0.6  62.4 ± 0.6
CCC1=C(Cl)SCC1>>CCC1(C(=S)Cl)CC1  19.0 ± 0.6  68.5 ± 2.1
CCC1=C(Cl)SCC1>>C=CC(CC)C(=S)Cl  16.0 ± 0.6  74.9 ± 0.7
CCC1=C(Cl)SCC1>>C/C=C(/CC)C(=S)Cl  13.3 ± 0.6  80.3 ± 0.6
CC(NN)[SiH2]N>>CC=N.N[SiH2]N  -31.3 ± 0.5  42.4 ± 0.4
CC(NN)[SiH2]N>>C/C=N\[SiH2]N.N  -26.1 ± 0.4  44.5 ± 0.4
CC(NN)[SiH2]N>>CC(=N)[SiH2]N.N  -15.1 ± 0.4  61.3 ± 0.5
CC(NN)[SiH2]N>>C=C[SiH2]N.NN  18.5 ± 0.4  69.2 ± 0.5
COC1(C=S)CN1C>>C=NC/C(=C\S)OC  -14.5 ± 0.6  18.2 ± 0.6
COC1(C=S)CN1C>>C=O.CN1C/C1=C/S  21.0 ± 0.6  49.6 ± 0.6
COC1(C=S)CN1C>>CNCC(=C=S)OC  -2.5 ± 0.6  58.6 ± 0.6
COC1(C=S)CN1C>>CN(C)CC(=O)C=S  -23.1 ± 0.6  65.9 ± 0.6
C/C=C(C)/N=C(\N)C#CO>>C/C=C(\C)NC(N)=C=C=O  -26.2 ± 0.7  28.5 ± 0.7
C/C=C(C)/N=C(\N)C#CO>>CC/C(C)=N\C(=N)C#CO  -0.2 ± 0.7  30.3 ± 0.7
CC(=O)/N=C\N=S>>CC1=NC=NSO1  -17.0 ± 2.1  5.7 ± 2.1
CC(=O)/N=C\N=S>>CC1=NC2SN2O1  10.6 ± 2.1  25.2 ± 2.1
CC(=O)/N=C\N=S>>CC(=O)N1C2N=S21  -13.8 ± 2.1  29.9 ± 2.1
CC(=O)/N=C\N=S>>CC12ON1C=NS2  20.6 ± 2.1  30.7 ± 2.1
CC(=O)/N=C\N=S>>C=C([O-])/N=C\[NH+]=S  12.4 ± 2.1  40.9 ± 2.1
C=C(C[C@H](S)C(C)C)[C@@H](C)O>>CC(=O)[C@@H](C)C[C@H](S)C(C)C  -14.1 ± 0.8  68.8 ± 0.8
C=C(C[C@H](S)C(C)C)[C@@H](C)O>>C=C(C)C(C)O.CC(C)C=S  21.6 ± 0.8  77.1 ± 0.8
C=C(C[C@H](S)C(C)C)[C@@H](C)O>>C=C(CC=S)C(C)O.CCC  24.3 ± 0.8  78.0 ± 0.8